Calculated reactions, lowest barriers found (electronic energies, gas phase; reactants and products apart; closed-shell steps only; from a machine-learned potential)

Start: CCC(=O)C(C)C(=O)O
- C/C=C(\O)CC.O=C=O: barrier 124 ± 2 kJ/mol, reaction energy 20 ± 2 kJ/mol  (loss of carbon dioxide)
- CC/C(O)=C(\C)C(=O)O: barrier 259 ± 2 kJ/mol, reaction energy -6 ± 2 kJ/mol  ([1,3] hydrogen shift)
- CCC(=O)C(C)=C=O.O: barrier 313 ± 2 kJ/mol, reaction energy 122 ± 2 kJ/mol  (loss of water)
- CCC(=O)CC.O=C=O: barrier 317 ± 2 kJ/mol, reaction energy -27 ± 2 kJ/mol  (loss of carbon dioxide)

* * *

Start: C=C(O)C(C)(CCC)OCl
- CCC[C@@]1(C)O[C@]1(O)CCl: barrier 193 ± 9 kJ/mol, reaction energy -149 ± 3 kJ/mol
- CCCC(C)(OCl)C(C)=O: barrier 240 ± 3 kJ/mol, reaction energy -51 ± 3 kJ/mol  ([1,3] hydrogen shift)
- C=C(O)C(=C)CCC.OCl: barrier 245 ± 3 kJ/mol, reaction energy 73 ± 3 kJ/mol
- C=C(O)/C(C)=C\CC.OCl: barrier 246 ± 3 kJ/mol, reaction energy 75 ± 3 kJ/mol
- C=C=O.CCCC(C)OCl: barrier 401 ± 3 kJ/mol, reaction energy 66 ± 3 kJ/mol  (loss of ketene)

* * *

Start: CC1=NCC2=NC1C(=N)C2
- C=C1CC(=N)C=N1.CC#N: barrier 65 ± 3 kJ/mol, reaction energy -129 ± 3 kJ/mol  (retro-[4+2] cycloaddition)
- CC1=NCC2=CC(=N)C1N2: barrier 267 ± 9 kJ/mol, reaction energy -30 ± 3 kJ/mol  ([1,3] hydrogen shift)
- CC1=[NH+]CC2=CC(=N)C1[N-]2: barrier 304 ± 9 kJ/mol, reaction energy 139 ± 4 kJ/mol  (hydrogen shift)

* * *

Start: CC#CN=S.SC1=CCSC1
- CC#CNSC1CSCC1=S: barrier 9 ± 9 kJ/mol, reaction energy -142 ± 9 kJ/mol  (addition)
- CC1=C=NS[C@@H]2CSC[C@]12S: barrier 24 ± 9 kJ/mol, reaction energy -160 ± 9 kJ/mol  ([4+2] cycloaddition)
- CC(=C=NS)SC1=CCSC1: barrier 33 ± 9 kJ/mol, reaction energy -191 ± 9 kJ/mol  (addition)
- CC1=C=NS[C@@]2(S)CSC[C@@H]12: barrier 45 ± 3 kJ/mol, reaction energy -173 ± 3 kJ/mol  ([4+2] cycloaddition)

* * *

Start: CCCC(=O)ON
- CCCC1(O)NO1: barrier 288 ± 2 kJ/mol, reaction energy 88 ± 2 kJ/mol
- CCC=C=O.NO: barrier 329 ± 2 kJ/mol, reaction energy 169 ± 2 kJ/mol
- NOC1(O)CCC1: barrier 394 ± 2 kJ/mol, reaction energy 113 ± 2 kJ/mol

* * *

Start: NOC1=NSC(F)N1
- F.NOc1ncsn1: barrier 143 ± 2 kJ/mol, reaction energy -5 ± 2 kJ/mol  (loss of hydrogen fluoride)
- NOC(/N=C/F)=N/S: barrier 268 ± 2 kJ/mol, reaction energy 83 ± 2 kJ/mol
- NOC1=N[SH+]C(F)[N-]1: barrier 268 ± 2 kJ/mol, reaction energy 151 ± 2 kJ/mol  (hydrogen shift)
- FC1N[C]NS1.N=O: barrier 315 ± 2 kJ/mol, reaction energy 251 ± 2 kJ/mol